Computed reactions and their energies (gas phase, electronic energies; relative to separate molecules; products apart, ions in contact; closed-shell steps only; from a machine-learned potential)

product, reaction energy (kJ/mol)

C=C1C(=S)C1N.FC1CCOO1
C/C(C#[S+])=C\N.O=C(F)CC[O-]	-187 ± 9
N[C@H]1C(S)=C1C[C@]1(F)CCOO1	-116 ± 4  (addition)
CC1=C(S[C@H]2COO[C@@H]2F)[C@H]1N	-98 ± 4  (addition)

---

C[C@H](S)[C@@](C)(N)CO
C=CC(C)(N)CO.S	95 ± 2  (loss of hydrogen sulfide)
CC(N)CO.CC=S	100 ± 2
C=C(CO)C(C)S.N	82 ± 2  (loss of ammonia)
C=O.C[C@@H](N)[C@H](C)S	93 ± 2  (loss of formaldehyde)
C.CC(N)(C=S)CO	77 ± 2  (loss of methane)